Easiest reactions found, calculated (electronic energies, gas phase; reactants and products apart; from a machine-learned potential, ±0.9 kcal/mol)

reaction, barrier, reaction energy (kcal/mol)
CS(=O)(=O)C=N.NN>>CS(=O)O.N=CNN  21  -11
CS(=O)(=O)C=N.NN>>CS(=O)(O)(C=N)NN  49  +39
N#Cc1ccc(C=N)cc1.[N-]=[N+]=N>>N#CC1=CC=C(C=N)[C@H]2NN=N[C@@H]12  31  +6
N#Cc1ccc(C=N)cc1.[N-]=[N+]=N>>N#CC1=CC=C(C=N)[C@H]2N=NN[C@@H]12  33  +6
N#Cc1ccc(C=N)cc1.[N-]=[N+]=N>>N#C[C@]12C=CC(C=N)=C[C@H]1NN=N2  37  +14
N#Cc1ccc(C=N)cc1.[N-]=[N+]=N>>N#CC1=CCC(C=N)(N=[N+]=[N-])C=C1  46  +20
N#Cc1ccc(C=N)cc1.[N-]=[N+]=N>>N#CC1=C[C@H](N=[N+]=[N-])[C@@H](C=N)C=C1  48  +20
Br.N=CCC(=O)O>>N=CCC(=O)Br.O  32  +9